Substituent effects on [R]n1ccc(=O)cc1 ([1,3] hydrogen shift), computed (gas phase, no zero-point energy; closed-shell steps only; lowest routes found; from a machine-learned potential, ±0.03 eV)

R = aminomethyl: NCn1ccc(=O)cc1 → NCN1C=C=C(O)C=C1

barrier, reaction energy (eV)
- bromo  2.61  +1.66
- hydroxy  2.62  +1.71
- 2-hydroxyethyl  2.63  +1.74
- isopropyl  2.65  +1.77
- trifluoromethoxy  2.65  +1.76
- propargyl  2.66  +1.79
- cyanomethyl  2.67  +1.80
- tert-butyl  2.68  +1.78
- propynyl  2.70  +1.86
- chloromethyl  2.70  +1.85
- trimethylsilyl  2.70  +1.85
- fluoromethyl  2.71  +1.87
- aminomethyl  2.72  +1.78
- cyano  2.74  +1.93
- acetyl  2.76  +1.97
- carboxy  2.79  +2.02